Reactions found by calculation (gas phase, electronic energies; relative to the pair in contact; products in contact; machine-learned potential)

reactant: FC[CH:1](F)[F:2].[Br-:3]
product: FC[CH:1](F)[Br:3].[F-:2]
bonds: broken C1–F2; formed C1–Br3
barrier: 191 ± 2 kJ/mol
reaction energy: 154 ± 2 kJ/mol

reactant: FC(F)[CH2:1][F:2].[Br-:3]
product: FC(F)[CH2:1][Br:3].[F-:2]
bonds: broken C1–F2; formed C1–Br3
barrier: 289 ± 2 kJ/mol
reaction energy: 119 ± 2 kJ/mol

reactant: C[C+:2](C)[CH3:3].FC(F)(F)OC[F:1]
product: C[CH:2](C)[CH2:3][F+:1]COC(F)(F)F
bonds: broken C3–H4; formed F1–C3, C2–H4
barrier: 105 ± 3 kJ/mol
reaction energy: 99 ± 3 kJ/mol

reactant: FCc1ccc(F)c[cH:1]1.O[O-:2]
product: O[O:2][CH:1]1[CH-]C(F)=CC=C1CF
bonds: formed C1–O2
barrier: 40 ± 3 kJ/mol
reaction energy: 11 ± 3 kJ/mol

reactant: Fc1ccc([CH2:1][F:2])cc1.O[O-:3]
product: O[O:3][CH2:1]c1ccc(F)cc1.[F-:2]
bonds: broken C1–F2; formed C1–O3
barrier: 64 ± 3 kJ/mol
reaction energy: -60 ± 3 kJ/mol

reactant: FC[O:1][CH3:2].[Br-:3]
product: FC[O-:1].[CH3:2][Br:3]
bonds: broken O1–C2; formed C2–Br3
barrier: 157 ± 2 kJ/mol
reaction energy: 134 ± 2 kJ/mol

reactant: C[O:2][CH2:1]F.[Br-:3]
product: C[O-:2].F[CH2:1][Br:3]
bonds: broken C1–O2; formed C1–Br3
barrier: 255 ± 1 kJ/mol
reaction energy: 239 ± 2 kJ/mol

reactant: CC(=O)OC(=O)[CH3:1].[OH-:2]
product: CC(=O)OC([O-])=[CH2:1].[OH2:2]
bonds: broken C1–H3; formed H3–O2
barrier: 25 ± 1 kJ/mol
reaction energy: -65 ± 1 kJ/mol

reactant: CC#CCC(=O)[O:1][C:2](C)=O.[Cl-:3]
product: CC#CCC(=O)[O-:1].C[C:2](=O)[Cl:3]
bonds: broken O1–C2; formed C2–Cl3
barrier: 76 ± 3 kJ/mol
reaction energy: 63 ± 3 kJ/mol

reactant: CC(=O)OC(=O)CC#[C:1][CH3:2].[Cl-:3]
product: CC(=O)OC(=O)CC#[C-:1].[CH3:2][Cl:3]
bonds: broken C1–C2; formed C2–Cl3
barrier: 450 ± 3 kJ/mol
reaction energy: 222 ± 3 kJ/mol